Calculated barriers (electronic energies, gas phase; closed-shell steps only)

**C/C=C(\N)C(O)(O)OC**

| product | barrier (kJ/mol) |
|---|---|
| C/C=C(\N)C(=O)OC.O | 153 ± 3 |
| C/C=C(\N)C(=O)O.CO | 157 ± 3 |
| C=O.CCC(N)=C(O)O | 212 ± 3 |

---

**CCOC(C)(NC)C(C)C**

| product | barrier (kJ/mol) |
|---|---|
| C=C(NC)C(C)C.CCO | 210 ± 3 |
| C.CCO/C(=N\C)C(C)C | 376 ± 3 |
| CCC.CCO/C(C)=N\C | 391 ± 3 |
| CCC.CCO/C(C)=N/C | 405 ± 3 |

---

**C[C@@H](O)NO[C@@H](C)S**

| product | barrier (kJ/mol) |
|---|---|
| CC(O)NO.CC=S | 180 ± 2 |

---

**CC(C#CO)CP**

| product | barrier (kJ/mol) |
|---|---|
| C=P.CC=C=CO | 172 ± 2 |
| CC1C=C(O)PC1 | 174 ± 9 |

---

**CC1=CN=C[C@@]12[C@@H]1CS[C@@]12CN**

| product | barrier (kJ/mol) |
|---|---|
| CC1=C(C2CS/C2=C\N)CN=C1 | 173 ± 9 |

---

**BC(O)=C(C)C**

| product | barrier (kJ/mol) |
|---|---|
| CC12C[BH-]1C2=[OH+].[H][H] | 185 ± 2 |
| CC(C)C1=[O+][BH2-]1 | 274 ± 2 |
| C=C(C)C1=[O+][BH2-]1.[H][H] | 293 ± 2 |
| CC1(C=[OH+])[BH2-]C1 | 298 ± 2 |